Loss of propene, calculated barrier and reaction energy (gas phase, no zero-point energy; products apart; closed-shell steps only; machine-learned potential, ±3 kJ/mol)

(barrier, reaction energy; kJ/mol)
- CC(C)NC(N)=S → C=CC.N=C(N)S: 239, 146
- CC(C)NC(=S)N[Si](C)(C)C → C=CC.C[Si](C)(C)NC(N)=S: 346, 92
- C=C(F)N(CCl)CCC → C/C(F)=N/CCl.C=CC: 226, 50
- C=C(C#CCN)C(C)C → C=C=C=CCN.C=CC: 278, 155
- CC(C)C1(Cl)CCCOC1=O → C=CC.OC1=C(Cl)CCCO1: 282, 172
- CCCN(C)C(F)=C(C)C → C=CC.CNC(F)=C(C)C: 339, 83
- C=CCC(N)CN=C → C=CC.C=NCC=N: 211, 81
- C=C=C=C(Br)C(C)C → C=CC.C=CC#CBr: 248, 111
- CC(C)NC(=S)NOC(F)(F)F → C=CC.N=C(S)NOC(F)(F)F: 240, 161
- CCCC/N=C(\CCF)SC → C=CC.C=NC(CCF)SC: 264, 138
- CC(C)C(=C=N)CCN → C=CC.NC#CCCN: 256, 149